Isomers, calculated energies in kJ/mol (electronic energies, gas phase; best shapes found)

C=C(C)C(=C)C=O  0
CC1CC(=C=O)C1  49 ± 1
CC1(C)CC1=C=O  70 ± 1
CC1=C/C(=C\O)C1  73 ± 1
C=C1CC(=CO)C1  85 ± 1
C[C@]12C[C@]1(C=O)C2  91 ± 1

---

C[C@@H](O)[C@@H]1CCO[C@H]1N  0
C[C@@H](O)[C@@H](C=N)CCO  48 ± 3
CC(O)/C(=C\N)CCO  57 ± 3

---

CCC(S)=C=NCOC  0
CCC#CN(S)COC  102 ± 3
CCC=C=[N+]([S-])COC  118 ± 3

---

O=C[C@@H](S)[C@H](S)C(=O)CO  0
OCC1=C(S)[C@H](S)[C@H](O)O1  9 ± 3
O=C(CO)[C@H]1S[C@H](O)[C@H]1S  13 ± 3
O=C(CO)[C@@H](S)[C@@H]1S[C@@H]1O  16 ± 3
O=C[C@@H](S)[C@@H]1S[C@@]1(O)CO  24 ± 3

---

CC/N=C1/C=C(C[SiH3])CN1C  0
CCN1C=C=C(CNC)C[SiH2]1  95 ± 3
CCN=C=C=C(C[SiH3])CNC  184 ± 3
C/C=N\[C]/C=C(/C[SiH3])CNC  207 ± 3
C/C=N\[C]/C=C(\C[SiH3])CNC  208 ± 3

---

COCOC(=[NH2+])C(C)Br  0
C[C@@H](Br)[C@]1([NH3+])COCO1  10 ± 3
COCO/C([NH3+])=C(\C)Br  89 ± 3